Computed reactions, easiest found (electronic energies, gas phase; products apart)

# C=CC1CCC(=C)O1

| product | reaction energy (kcal/mol) | barrier (kcal/mol) | kind |
|---|---|---|---|
| O=C1CCC=CCC1 | -17.7 ± 0.3 | 33.6 ± 0.3 | [3,3] sigmatropic shift |
| C=C=CCCC(C)=O | 9.1 ± 0.3 | 62.9 ± 0.4 |  |
| C=C=CCCC(=C)O | 20.9 ± 0.3 | 78.9 ± 0.4 |  |
| C[C@H]1CC2=CC[C@@H]1O2 | 38.4 ± 0.3 | 81.2 ± 0.3 |  |
| C[C@]12C=C[C@H](CC1)O2 | -7.1 ± 0.3 | 83.7 ± 0.4 |  |
| C#CCCC(O)C=C | 26.7 ± 0.3 | 86.8 ± 0.3 |  |

# COC#CN(C)CNO

| product | reaction energy (kcal/mol) | barrier (kcal/mol) | kind |
|---|---|---|---|
| C=NO.CN=C=COC | -5.2 ± 0.7 | 32.1 ± 0.6 |  |
| COC1[C]N(C)C[NH+]1[O-] | 4.8 ± 0.6 | 33.8 ± 0.7 |  |
| COC=C=[N+](C)CN[O-] | 22.9 ± 2.1 | 38.3 ± 0.6 | [1,6] hydrogen shift |
| C=NO.CNC#COC | 10.8 ± 0.6 | 59.0 ± 0.6 |  |
| COC#CN(C)C=N.O | -35.1 ± 0.6 | 64.3 ± 0.7 | loss of water |